Easiest reactions found, calculated (gas phase, no zero-point energy; reactants and products apart; closed-shell steps only)

**O=C(O)CN=C=S.c1ccoc1**

| product | barrier (kJ/mol) | reaction energy (kJ/mol) | kind |
|---|---|---|---|
| O=C(O)CN1C(=S)[C@H]2C=C[C@@H]1O2 | 128 ± 4 | 9 ± 4 | [4+2] cycloaddition |
| O[C@]1(CN=C=S)O[C@H]2C=C[C@@H]1O2 | 143 ± 4 | 64 ± 4 | [4+2] cycloaddition |
| O=C(CN=C=S)OC1CC=CO1 | 145 ± 4 | -9 ± 4 | addition |
| O/C(=C\N=C=S)OC1CC=CO1 | 201 ± 4 | 70 ± 4 | addition |
| O=C(O)/C=N\C(=S)C1CC=CO1 | 202 ± 4 | 44 ± 4 | addition |
| O=C(O)[C@H](N=C=S)[C@H]1C=CCO1 | 220 ± 4 | -18 ± 4 | addition |

**O=[O+][O-].S=C=NCc1cccs1**

| product | barrier (kJ/mol) | reaction energy (kJ/mol) | kind |
|---|---|---|---|
| S=C=NCC1=C[C@H]2OOO[C@H]2S1 | 33 ± 4 | -159 ± 4 | [3+2] cycloaddition |
| S=C=NCC1=C[CH-]C2OOO[S+]12 | 55 ± 9 | -2 ± 4 | [3+2] cycloaddition |

**C/N=C1\C[C@](C)(S)C[C@@H]1C**

| product | barrier (kJ/mol) | reaction energy (kJ/mol) | kind |
|---|---|---|---|
| C=C1C/C(=N\C)C(C)C1.S | 296 ± 3 | 91 ± 3 | loss of hydrogen sulfide |
| C/N=C(\CC(C)=S)C(C)C | 314 ± 3 | 61 ± 3 |  |
| C/N=C(\C)C(C)CC(C)=S | 318 ± 3 | 51 ± 3 |  |
| CCCC1(C)C/C(=N\C)S1 | 340 ± 3 | 40 ± 3 |  |

**C#C/C=C1\CN1.CC1N=C1Br**

| product | barrier (kJ/mol) | reaction energy (kJ/mol) | kind |
|---|---|---|---|
| C#CC1[C-]2C[NH+]2C2(Br)C(C)N12 | 98 ± 3 | 14 ± 3 | [3+2] cycloaddition |
| C[C@H]1N2C=C=C[C@]3(CN3)[C@]12Br | 102 ± 3 | -125 ± 3 | [4+2] cycloaddition |